Computed reactant, transition state and product (gas phase, no zero-point energy; machine-learned potential, ±0.6 kcal/mol)

CB[C@H]1C[C@@]([SiH3])(CC)O1 → CCC1([SiH3])CB(C)CO1

24
reactant, positions in Å
C -0.7 -2.2 2.9
B 0.1 -1.0 2.3
C 0.5 -0.9 0.8
C -0.7 -0.8 -0.2
C 0.1 0.3 -0.8
Si 1.0 -0.2 -2.4
C -0.6 1.7 -0.9
C 0.3 2.8 -1.2
O 1.1 0.3 0.3
H -0.7 -3.1 2.2
H -1.7 -2.0 3.2
H -0.1 -2.6 3.8
H 0.3 -0.0 3.0
H 1.1 -1.8 0.5
H -0.9 -1.7 -0.8
H -1.6 -0.5 0.3
H 1.5 -1.6 -2.1
H 0.1 -0.2 -3.5
H 2.2 0.7 -2.7
H -1.1 1.8 0.1
H -1.4 1.6 -1.6
H -0.2 3.8 -1.1
H 0.7 2.8 -2.2
H 1.1 2.9 -0.5

24
transition state, 22.6 kcal/mol above the reactant
C -1.1 -2.2 2.4
B -0.5 -0.9 1.7
C 0.9 -1.0 1.1
C -0.7 -0.8 -0.2
C 0.2 0.3 -0.6
Si 0.8 0.0 -2.4
C -0.2 1.7 -0.3
C 0.9 2.7 -0.5
O 1.4 -0.1 0.2
H -0.8 -3.1 1.9
H -2.2 -2.2 2.3
H -0.9 -2.2 3.4
H -0.9 0.2 2.0
H 1.4 -1.9 1.1
H -0.6 -1.7 -0.7
H -1.8 -0.5 -0.1
H 1.1 -1.4 -2.6
H -0.3 0.4 -3.3
H 2.0 0.8 -2.8
H -0.6 1.7 0.7
H -1.1 1.9 -1.0
H 0.5 3.7 -0.2
H 1.2 2.8 -1.6
H 1.8 2.5 0.1

24
product, -27.0 kcal/mol relative to the reactant
C -1.3 -2.1 2.2
B -0.5 -1.3 1.2
C 0.9 -0.7 1.4
C -0.8 -0.9 -0.3
C 0.2 0.2 -0.6
Si 0.8 0.0 -2.4
C -0.3 1.6 -0.3
C 0.7 2.7 -0.4
O 1.4 -0.1 0.2
H -1.2 -3.2 1.8
H -2.4 -1.9 2.1
H -1.0 -2.1 3.2
H 0.9 0.1 2.2
H 1.7 -1.4 1.8
H -0.7 -1.8 -0.9
H -1.9 -0.5 -0.5
H 1.2 -1.4 -2.7
H -0.2 0.4 -3.3
H 2.0 0.9 -2.7
H -0.7 1.5 0.8
H -1.2 1.8 -0.9
H 0.3 3.6 -0.0
H 1.0 2.8 -1.4
H 1.6 2.5 0.2

Bond lengths, start to saddle to product (Å; atoms in order): B2–H13 1.19, 1.19, 2.21; C3–C4 1.55, 2.01, 2.49; B2–C4 2.61, 1.83, 1.57; C3–H13 2.39, 2.33, 1.10